Isomers by computed energy, eV (gas phase, electronic energies; best shapes found)

C=C(C)C1NS/C1=N\C < C=C(C)C1(NS)CC1=N < C=C(C)C(NS)C1=NC1 < CC1(C)[C@@H](NS)[C@]12C=N2
0.00, 0.96 ± 0.03, 1.07 ± 0.03, 1.87 ± 0.03

CCC(O)/C=C\C(=O)O < CCC(=O)CC=C(O)O < CCC1C=CC(O)(O)O1 < CC[C@@H]1O[C@@H]1C=C(O)O < CCO/C(O)=C\C=C\O < CCC(O)C=C=C(O)O
0.00, 0.25 ± 0.02, 0.30 ± 0.02, 1.29 ± 0.02, 1.43 ± 0.02, 1.94 ± 0.02

C=C(S)/N=C/C(C)=S < C/C(S)=C1/CC(S)=N1 < C/C(S)=C1\CC(S)=N1 < C=C(S)/N=C\C(C)=S < C=C(S)N=C=C(C)S < CC(=S)C1=NC1(C)S < C=C([S-])[N+]#CC(C)S < C=C([S-])/N=C/C(C)=[SH+]
0.00, 0.21 ± 0.03, 0.22 ± 0.02, 0.33 ± 0.03, 0.62 ± 0.02, 0.79 ± 0.02, 1.42 ± 0.02, 1.44 ± 0.09

CO[C@@H]1CCC[C@@]1(O)C=O < CCCC(OC)C(=O)C=O < CCCC(OC)C(O)=C=O
0.00, 0.48 ± 0.02, 1.15 ± 0.02